Computed reactant, transition state and product (electronic energies, gas phase; from a machine-learned potential, ±0.7 kcal/mol)

FCPC1=NCN=C=N1 → C=N/C(=N\C#N)PCF (ring opening)

Start (Å)
F 0.93 -2.38 -0.00
C -0.39 -2.33 0.41
P -1.42 -1.20 -0.61
C -0.46 0.34 -0.41
N 0.04 0.70 0.70
C 0.73 1.93 0.89
N 0.70 2.87 -0.40
C 0.15 2.16 -1.21
N -0.43 1.15 -1.64
H -0.81 -3.33 0.35
H -0.41 -1.98 1.44
H -0.87 -1.53 -1.86
H 0.27 2.52 1.67
H 1.78 1.76 1.11

Saddle point (Å), 1 kcal/mol above the start
F 0.96 -2.34 -0.00
C -0.37 -2.32 0.41
P -1.43 -1.22 -0.60
C -0.48 0.33 -0.42
N 0.01 0.69 0.70
C 0.70 1.83 0.98
N 0.77 2.99 -0.52
C 0.18 2.20 -1.20
N -0.44 1.15 -1.57
H -0.76 -3.34 0.35
H -0.40 -1.98 1.44
H -0.90 -1.55 -1.86
H 0.21 2.52 1.66
H 1.77 1.72 1.11

Product (Å), -22 kcal/mol from the start
F 0.91 -1.91 0.42
C -0.47 -2.06 0.56
P -1.42 -1.11 -0.70
C -0.55 0.50 -0.52
N -0.41 0.96 0.77
C 0.75 1.15 1.26
N 0.74 3.45 -1.44
C 0.25 2.39 -1.46
N -0.30 1.17 -1.59
H -0.71 -3.11 0.45
H -0.75 -1.72 1.55
H -0.70 -1.52 -1.83
H 0.83 1.57 2.26
H 1.66 0.91 0.72

Bond lengths, start to saddle to product (Å; atoms in order): C6-N7 1.59, 1.90, 3.54


CN1C=CCC(N)(F)O1 → C=C/C=N/C.NC(=O)F (retro-[4+2] cycloaddition)

Start (Å)
C 1.16 -2.15 0.50
N 0.89 -0.75 0.22
C 0.70 0.05 1.37
C 0.15 1.25 1.19
C -0.14 1.63 -0.23
C -0.69 0.45 -1.03
N -2.11 0.47 -1.14
F -0.10 0.52 -2.30
O -0.38 -0.78 -0.48
H 1.31 -2.67 -0.44
H 0.36 -2.62 1.07
H 2.09 -2.19 1.08
H 1.02 -0.35 2.32
H -0.05 1.92 2.01
H 0.79 1.93 -0.71
H -0.84 2.46 -0.30
H -2.43 -0.40 -1.54
H -2.38 1.23 -1.75

Saddle point (Å), 21 kcal/mol above the start
C 1.56 -2.00 0.71
N 1.22 -0.62 0.48
C 0.55 0.00 1.42
C -0.06 1.21 1.05
C 0.01 1.56 -0.32
C -0.79 0.33 -1.21
N -2.20 0.51 -0.97
F -0.47 0.77 -2.52
O -0.34 -0.82 -0.94
H 1.27 -2.56 -0.17
H 1.08 -2.43 1.59
H 2.65 -2.07 0.80
H 0.32 -0.47 2.37
H -0.76 1.68 1.72
H 0.99 1.41 -0.76
H -0.48 2.48 -0.61
H -2.68 -0.30 -1.35
H -2.52 1.33 -1.47

Product (Å), -34 kcal/mol from the start
C 1.07 -1.79 0.91
N 0.64 -0.46 0.55
C 0.22 0.29 1.48
C -0.23 1.68 1.22
C 0.08 2.36 0.11
C -0.52 -0.86 -2.13
N -1.60 -0.18 -1.70
F 0.38 -0.00 -2.64
O -0.35 -2.03 -2.17
H 0.49 -2.51 0.32
H 0.94 -2.01 1.97
H 2.11 -1.92 0.63
H 0.15 -0.06 2.51
H -0.81 2.14 2.01
H 0.69 1.91 -0.66
H -0.26 3.37 -0.03
H -2.23 -0.71 -1.13
H -1.45 0.77 -1.41

Bond lengths, start to saddle to product (Å; atoms in order): N2-O9 1.46, 2.11, 3.29; C5-C6 1.53, 1.71, 3.97


CC[C@@]1(C)C=NC(=S)[C@H]1F → CC/C(C)=C/N=C1/SC1F ([1,5] shift of a group)

Start (Å)
C -1.77 1.54 0.41
C -0.30 1.20 0.65
C 0.14 -0.12 0.02
C -0.73 -1.30 0.46
C 0.18 -0.08 -1.49
N 1.21 -0.60 -2.07
C 2.08 -1.03 -1.04
S 3.36 -1.98 -1.26
C 1.61 -0.46 0.29
F 2.36 0.69 0.54
H -2.00 1.60 -0.65
H -2.43 0.81 0.86
H -2.01 2.51 0.85
H -0.12 1.14 1.73
H 0.33 2.01 0.28
H -1.72 -1.24 0.02
H -0.84 -1.30 1.54
H -0.28 -2.24 0.15
H -0.63 0.31 -2.09
H 1.77 -1.14 1.12

Saddle point (Å), 55 kcal/mol above the start
C -2.26 1.32 0.32
C -0.76 1.24 0.57
C -0.10 0.06 -0.10
C -0.46 -1.29 0.46
C 0.41 0.24 -1.37
N 1.26 -0.65 -1.97
C 2.08 -1.11 -1.06
S 3.26 -2.28 -0.91
C 2.15 -0.46 0.26
F 2.85 0.64 0.36
H -2.47 1.39 -0.74
H -2.78 0.44 0.71
H -2.69 2.19 0.81
H -0.57 1.18 1.65
H -0.28 2.16 0.23
H -1.54 -1.43 0.38
H -0.21 -1.37 1.52
H 0.02 -2.11 -0.07
H 0.22 1.16 -1.91
H 2.08 -1.01 1.19

Product (Å), +28 kcal/mol from the start
C -2.65 1.20 -0.03
C -1.19 1.41 0.34
C -0.30 0.27 -0.08
C -0.45 -1.01 0.68
C 0.53 0.44 -1.12
N 1.37 -0.55 -1.69
C 2.23 -1.09 -0.95
S 3.50 -2.27 -0.97
C 2.92 -1.11 0.33
F 3.73 -0.08 0.65
H -2.76 1.11 -1.11
H -3.06 0.30 0.43
H -3.26 2.04 0.31
H -1.10 1.55 1.42
H -0.83 2.33 -0.12
H -1.50 -1.26 0.80
H -0.03 -0.92 1.69
H 0.04 -1.85 0.18
H 0.53 1.37 -1.67
H 2.49 -1.57 1.22

Bond lengths, start to saddle to product (Å; atoms in order): C3-C9 1.53, 2.33, 3.53; S8-C9 2.80, 2.43, 1.84